Calculated reactions, lowest barriers found (gas phase, electronic energies; reactants and products apart; from a machine-learned potential)

Reactant: C1=C2CCN(C2)S1
Product: S=CC12CCN1C2
Barrier: 1.01 ± 0.09 eV
Reaction energy: -0.77 ± 0.02 eV

Reactant: C1=C2CCN(C2)S1
Product: C=NCC(=C)C=S
Barrier: 1.07 ± 0.02 eV
Reaction energy: -1.46 ± 0.02 eV

* * *

Reactant: OC1(F)CC=C1Cl
Product: C=C/C(Cl)=C(\O)F
Barrier: 1.80 ± 0.02 eV
Reaction energy: -0.10 ± 0.02 eV

Reactant: OC1(F)CC=C1Cl
Product: F.O=C1CC=C1Cl
Barrier: 1.85 ± 0.02 eV
Reaction energy: +0.24 ± 0.02 eV

Reactant: OC1(F)CC=C1Cl
Product: OC1=C(Cl)C(F)C1
Barrier: 2.59 ± 0.02 eV
Reaction energy: +0.07 ± 0.02 eV

Reactant: OC1(F)CC=C1Cl
Product: O=C(F)C/C=C/Cl
Barrier: 2.86 ± 0.02 eV
Reaction energy: -1.05 ± 0.02 eV

Reactant: OC1(F)CC=C1Cl
Product: F.OC1=CC=C1Cl
Barrier: 3.05 ± 0.02 eV
Reaction energy: +2.36 ± 0.02 eV

Reactant: OC1(F)CC=C1Cl
Product: OC1CC(F)=C1Cl
Barrier: 3.56 ± 0.02 eV
Reaction energy: +0.36 ± 0.02 eV

* * *

Reactant: CS/C(O)=C1\CCCOP1C
Product: C.CSC(=O)C1=POCCC1
Barrier: 1.84 ± 0.03 eV
Reaction energy: +0.06 ± 0.03 eV

Reactant: CS/C(O)=C1\CCCOP1C
Product: CP1OCCCC1=C=O.CS
Barrier: 2.11 ± 0.03 eV
Reaction energy: +0.67 ± 0.03 eV

* * *

Reactant: N/C(=N\NCS)NC(Cl)CO
Product: N/C(=N\[NH2+]C[S-])NC(Cl)CO
Barrier: 1.36 ± 0.03 eV
Reaction energy: +0.71 ± 0.03 eV

Reactant: N/C(=N\NCS)NC(Cl)CO
Product: N[C@]1(NNCS)N[C@H](Cl)CO1
Barrier: 1.49 ± 0.03 eV
Reaction energy: +0.13 ± 0.03 eV

Reactant: N/C(=N\NCS)NC(Cl)CO
Product: C=N/N=C(\N)NC(Cl)CO.S
Barrier: 2.03 ± 0.03 eV
Reaction energy: +0.42 ± 0.03 eV

Reactant: N/C(=N\NCS)NC(Cl)CO
Product: N.SCN/N=C1/NC(Cl)CO1
Barrier: 2.24 ± 0.03 eV
Reaction energy: +0.35 ± 0.03 eV

Reactant: N/C(=N\NCS)NC(Cl)CO
Product: [NH3+]/C(=N\NCS)[N-]C(Cl)CO
Barrier: 2.35 ± 0.03 eV
Reaction energy: +1.39 ± 0.03 eV

* * *

Reactant: C=NBC(C)=O.C=c1nnoc1=C
Product: C=NB(Cc1onnc1C)C(C)=O
Barrier: 0.68 ± 0.04 eV
Reaction energy: -2.30 ± 0.04 eV

Reactant: C=NBC(C)=O.C=c1nnoc1=C
Product: C=NBC1(C)OCC2=NN1OC2=C
Barrier: 2.02 ± 0.04 eV
Reaction energy: +1.96 ± 0.04 eV

* * *

Reactant: C=C(F)C#CC.CC1BCCC1
Product: C=C(F)/C(=C\C)B1CCCC1C
Barrier: 0.24 ± 0.04 eV
Reaction energy: -2.11 ± 0.04 eV

Reactant: C=C(F)C#CC.CC1BCCC1
Product: C=C(F)/C(=C/C)B1CCCC1C
Barrier: 1.29 ± 0.04 eV
Reaction energy: -2.10 ± 0.04 eV